Calculated start, saddle point and product (electronic energies, gas phase; from a machine-learned potential, ±0.6 kcal/mol)

C#CC[C@]1(C)ON(S)[C@@]1(N)[SiH3] → C#CC[C@](C)(O)[C@](N)([SiH3])N=S

23
reactant, positions in Å
C 0.2 -0.1 -3.8
C 0.2 -0.5 -2.7
C 0.1 -0.9 -1.3
C -0.1 0.3 -0.4
C -1.4 1.0 -0.7
O 1.0 1.2 -0.3
N 1.4 0.7 1.0
S 2.9 -0.0 1.0
C 0.1 -0.1 1.1
N 0.2 -1.5 1.5
Si -0.9 0.8 2.4
H 0.3 0.2 -4.9
H -0.7 -1.7 -1.2
H 1.1 -1.4 -1.1
H -2.3 0.3 -0.6
H -1.5 1.8 -0.1
H -1.4 1.3 -1.7
H 2.8 -1.1 0.2
H 0.4 -1.6 2.4
H 0.8 -2.0 0.9
H -0.3 0.4 3.7
H -0.7 2.3 2.2
H -2.3 0.4 2.4

23
transition state, 33.0 kcal/mol above the reactant
C 0.2 -0.5 -3.8
C 0.1 -0.8 -2.6
C 0.1 -1.1 -1.2
C -0.0 0.2 -0.3
C -1.2 1.0 -0.7
O 1.2 1.0 -0.4
N 1.5 0.8 1.1
S 2.9 -0.2 0.9
C 0.2 -0.1 1.2
N 0.3 -1.4 1.6
Si -1.0 0.8 2.4
H 0.2 -0.3 -4.8
H -0.7 -1.7 -1.0
H 1.0 -1.6 -0.9
H -2.1 0.5 -0.5
H -1.2 1.9 -0.1
H -1.2 1.3 -1.8
H 2.2 0.3 -0.5
H 0.3 -1.5 2.6
H 1.2 -1.8 1.2
H -0.5 0.4 3.7
H -0.9 2.3 2.2
H -2.4 0.3 2.2

23
product, -30.6 kcal/mol relative to the reactant
C 0.3 -0.5 -3.9
C 0.5 -0.7 -2.7
C 0.7 -0.8 -1.3
C -0.1 0.2 -0.4
C -1.6 0.1 -0.7
O 0.3 1.5 -0.7
N 1.7 0.1 1.2
S 2.5 -0.7 2.2
C 0.3 -0.1 1.1
N -0.3 -1.2 1.6
Si -0.3 1.4 2.2
H 0.1 -0.4 -4.9
H 0.5 -1.8 -1.0
H 1.8 -0.7 -1.1
H -1.9 -0.9 -0.4
H -2.1 0.8 -0.1
H -1.8 0.3 -1.7
H 1.2 1.6 -0.5
H -0.0 -1.4 2.6
H -0.0 -2.1 1.1
H -0.2 0.9 3.5
H 0.5 2.6 2.0
H -1.7 1.8 1.9

Changing bonds at start, saddle and product (Å; atoms numbered as listed): O6-N7 1.48, 1.58, 2.78; S8-H18 1.35, 1.68, 3.85; O6-H18 2.94, 1.20, 0.96


COC(=O)C(C)C(C)C → CO/C(O)=C(\C)C(C)C ([1,3] hydrogen shift)

23
reactant, positions in Å
C -3.2 0.1 -0.7
O -2.0 0.0 0.0
C -1.1 -0.8 -0.5
O -1.2 -1.4 -1.5
C 0.2 -0.8 0.4
C 0.0 -0.3 1.8
C 1.3 -0.1 -0.5
C 1.0 1.4 -0.7
C 2.7 -0.3 0.2
H -3.0 0.4 -1.7
H -3.9 0.7 -0.2
H -3.7 -0.9 -0.8
H 0.5 -1.9 0.4
H -0.3 0.8 1.8
H 0.9 -0.4 2.3
H -0.8 -0.8 2.3
H 1.3 -0.6 -1.4
H 1.0 1.9 0.3
H 0.0 1.5 -1.2
H 1.7 1.8 -1.3
H 3.4 0.1 -0.5
H 2.7 0.2 1.1
H 2.9 -1.4 0.4

23
transition state, 76.9 kcal/mol above the reactant
C -3.4 -0.5 -0.9
O -2.2 0.0 -0.2
C -1.1 -0.6 -0.4
O -1.0 -1.6 -1.3
C 0.1 -0.5 0.4
C -0.0 -0.0 1.8
C 1.3 0.1 -0.4
C 1.3 1.6 -0.4
C 2.6 -0.4 0.1
H -3.2 -0.4 -1.9
H -4.2 0.1 -0.5
H -3.5 -1.5 -0.6
H -0.0 -1.7 -0.5
H -0.2 1.1 1.9
H 0.9 -0.3 2.4
H -0.9 -0.5 2.3
H 1.2 -0.2 -1.4
H 1.4 2.0 0.6
H 0.3 2.0 -0.8
H 2.1 2.0 -1.1
H 3.5 -0.0 -0.5
H 2.8 -0.1 1.2
H 2.7 -1.5 0.1

23
product, 27.8 kcal/mol relative to the reactant
C -3.1 -1.6 -0.1
O -2.4 -0.4 -0.0
C -1.1 -0.4 -0.5
O -1.1 -1.0 -1.7
C -0.1 0.2 0.1
C -0.3 0.9 1.5
C 1.2 0.3 -0.5
C 1.8 1.7 -0.4
C 2.2 -0.7 0.1
H -3.3 -1.9 -1.1
H -4.0 -1.5 0.5
H -2.5 -2.4 0.4
H -0.2 -1.1 -2.0
H -0.3 2.0 1.4
H 0.4 0.5 2.2
H -1.3 0.6 1.9
H 1.2 0.1 -1.6
H 2.0 2.0 0.6
H 1.1 2.5 -0.8
H 2.8 1.8 -0.9
H 3.2 -0.6 -0.3
H 2.3 -0.5 1.2
H 1.9 -1.7 -0.0

Bond lengths, start to saddle to product (Å; atoms in order): C5-H13 1.09, 1.56, 2.48; O4-H13 2.58, 1.23, 0.96